Isomers, calculated energies in kcal/mol (electronic energies, gas phase; best shapes found; machine-learned potential, ±0.6 kcal/mol)

C=NNC(=O)NNC(C)CC  0
C=NN/C(O)=N\NC(C)CC  14
C=N[N-]/C([OH2+])=N\NC(C)CC  70

---

C[C@H]1COC[C@@H]1F  0
C=C(F)C(C)CO  7
C=C(C)C(F)CO  7
C=CC(F)COC  22

---

C=CC(=O)C1CNC1=O  0
C=NC1=CC(=O)CCO1  4
O=C1CCOC2=NCC12  16
O=C1CCOC2=C1CN2  17
C=CC(=O)C1CN=C1O  18
C=CC(=O)CCOC#N  19
OC1=CCOC2=NCC12  27

---

CC1(C)OCN/C(=C/O)C1=O  0
CC1(C)OCN=C(CO)C1=O  0
CC1(C)OC=[NH+]C(CO)=C1[O-]  16
CC1(C)OCNC2(CO2)C1=O  20
C=C(C)OC/N=C(\C=O)CO  30